Calculated reactions, lowest barriers found (gas phase, electronic energies; products apart)

reaction, barrier, reaction energy (kJ/mol)
C=CCNC(N)=O -> C=CC/N=C(\N)O | 194 ± 2 | 61 ± 2
C=CCNC(N)=O -> C=CCNC(=N)O | 198 ± 2 | 66 ± 2
C=CCNC(N)=O -> C=CC[NH2+]C(=N)[O-] | 209 ± 2 | 131 ± 2
C=CCNC(N)=O -> C=CCN=C=O.N | 213 ± 2 | 92 ± 2
C=CCNC(N)=O -> C=CCOC(=N)N | 237 ± 2 | 83 ± 2
C=CCNC(N)=O -> CC1CNC(=N)O1 | 269 ± 2 | 15 ± 2
C=CCNC(N)=O -> CC1CN=C(N)O1 | 305 ± 2 | 6 ± 2
C=CCNC(N)=O -> CC/C=N/C(N)=O | 305 ± 2 | -16 ± 2
C=CCNC(N)=O -> C=C.C=NC(N)=O | 325 ± 9 | 119 ± 2